Computed activation energies (gas phase, no zero-point energy; closed-shell steps only; from a machine-learned potential)

# CS[C@](C)([C@@H](C)O)[C@H](C)S
* C=C[C@@](C)(SC)[C@H](C)S.O, Ea = 68.4 ± 0.7 kcal/mol  (loss of water)
* C=C([C@@H](C)O)[C@H](C)S.CS, Ea = 69.3 ± 2.2 kcal/mol  (loss of methanethiol)
* CC=S.CS[C@H](C)[C@@H](C)O, Ea = 76.3 ± 0.7 kcal/mol
* C[SH+]C(C)(C(C)O)C(C)[S-], Ea = 86.9 ± 0.7 kcal/mol
* C.CS[C@](C)(C=O)[C@H](C)S, Ea = 89.5 ± 0.7 kcal/mol  (loss of methane)